Isomers, calculated energies in kcal/mol (gas phase, no zero-point energy; best shapes found; ±0.7 kcal/mol)

| isomer | energy |
|---|---|
| C[C@@H]1C=C[C@@](C)(Cl)[C@H](F)C1 | 0 |
| C/C(=C/C=C(\C)Cl)CCF | 19 |
| C=C[C@@](C)(Cl)[C@H](F)/C=C\C | 25 |

| isomer | energy |
|---|---|
| CC1=NCOC1(C)S | 0 |
| C[C@@]12NCO[C@]1(C)S2 | 6 |
| C=NC(C)(S)C(C)=O | 10 |
| C=C1NCOC1(C)S | 11 |
| CC(=S)/C(C)=N\CO | 17 |
| C=C(S)/C(C)=N\CO | 20 |

| isomer | energy |
|---|---|
| CC1=C2C(=S)OCN2COC1 | 0 |
| C=C(C)C1=C(S)OCN1C=O | 0 |
| C=C1COCN2COC(S)=C12 | 19 |
| C=C1COCN(CO)C1=C=S | 30 |
| C=C=C1C(=S)OCN1COC | 38 |

| isomer | energy |
|---|---|
| CCSc1ccc(N)o1 | 0 |
| CCSC=C=CC(N)=O | 11 |
| CCSC#C/C=C(/N)O | 26 |

| isomer | energy |
|---|---|
| C[C@@]12CCC[C@@](Br)(CC1)O2 | 0 |
| C/C=C(\C)CCCC(=O)Br | 14 |
| C/C=C(/C)CCCC(=O)Br | 14 |
| CC/C(C)=C\CCC(=O)Br | 14 |
| CCC1(C)CCC=C(Br)O1 | 18 |
| CC/C(C)=C\C/C=C(\O)Br | 34 |
| C=C(CC)CC/C=C(\O)Br | 35 |

| isomer | energy |
|---|---|
| CC1=NC(C)(N)C(=O)C1 | 0 |
| CC(=C/C=O)/N=C(/C)N | 8 |
| CC(=N)/N=C(/C)CC=O | 15 |
| C/C(C=C=O)=N/C(C)N | 21 |
| CC1=N[C@@](C)(N)[C@@H]1C=O | 25 |

| isomer | energy |
|---|---|
| C=C1OC1(N)C(C)C | 0 |
| CC(C)C(N)=C=CO | 0 |
| C#CC(N)(O)C(C)C | 2 |

| isomer | energy |
|---|---|
| O=C1CCO[C@@]12C[C@H](F)O2 | 0 |
| OC1=CCO[C@@]12C[C@H](F)O2 | 9 |
| [O-]C1=CC[OH+][C@@]12C[C@H](F)O2 | 63 |

| isomer | energy |
|---|---|
| CC1CCCN1[SiH2]N | 0 |
| CC1CCCN(N)[SiH2]1 | 40 |
| C=CCCCN(N)[SiH3] | 68 |
| CC1CCCN([NH3+])[SiH-]1 | 95 |

| isomer | energy |
|---|---|
| C=CC(Cl)(CC)N(C=N)N=C | 0 |
| C=C=C(CC)N1NCNC1Cl | 11 |
| C=C=C(CC)N(N=C)C(N)Cl | 17 |
| C=[C-]/C(=C/C)[NH+](N=C)C(N)Cl | 83 |